Loss of methanol, calculated reaction energy (gas phase, electronic energies; products apart; closed-shell steps only; machine-learned potential)

reaction energy in kJ/mol
COC(O)/N=N\S | CO.O/C=N\N=S | 76 ± 2
COCCC(C)C | C=CC(C)C.CO | 69 ± 1
COC(C)(CNO)SC | C=C(CNO)SC.CO | 85 ± 3
COOCc1ccncc1 | CO.O=Cc1ccncc1 | -208 ± 3
C=C1N[C@@H](OC)[C@@H](C)C1=C | C=C1N=CC(C)C1=C.CO | 65 ± 3
CO[C@@H](CF)[C@@H](C)Cl | CC(Cl)/C=C\F.CO | 70 ± 2
COC1(CN)[SH+][BH-]1C | CO.C[BH-]1[S+]=C1CN | 75 ± 2
CCCCC(N)OC | CCC/C=C\N.CO | 78 ± 2
COC(C)(C=N)CO | C=C(C=N)CO.CO | 61 ± 2
CC#CCC(C)(CC)OC | CC#C/C=C(/C)CC.CO | 54 ± 2
C#CCOOC | C#CC=O.CO | -199 ± 1
CC#C[C@@H](C)[C@H](O)OC | CC#CC(C)C=O.CO | 67 ± 2